Isomers, calculated energies in kcal/mol (gas phase, no zero-point energy; best shapes found; ±0.6 kcal/mol)

| isomer | energy |
|---|---|
| CC(C)S(=O)(=O)Cl | 0.0 |
| CC(Cl)S(C)(=O)=O | 6.4 |
| C=S(=O)(O)C(C)Cl | 52.6 |
| CC(Cl)=S(C)(=O)O | 56.1 |
| CC1OS1(C)(=O)Cl | 58.7 |

| isomer | energy |
|---|---|
| N#CCCc1ccccc1 | 0.0 |
| C1=NCCc2ccccc21 | 1.0 |
| [C-]#[N+]CCc1ccccc1 | 22.6 |
| c1ccc(CC2=NC2)cc1 | 40.7 |
| C1=NC1Cc1ccccc1 | 44.7 |
| C=C1C=CC=CC1C#[N+][CH2-] | 83.9 |

| isomer | energy |
|---|---|
| C/N=C\CC(C)=C=O | 0.0 |
| C=CN(C)C(C)=C=O | 7.5 |
| C=CN(C)OC#CC | 70.4 |

| isomer | energy |
|---|---|
| N#CCCC(Cl)c1ccco1 | 0.0 |
| N#CCC/C(Cl)=C/C=C\C=O | 14.7 |
| N#C[C@H]1C[C@H](Cl)[C@]12CC=CO2 | 19.2 |
| N#C[C@H]1C[C@@H](Cl)[C@]12C=CCO2 | 22.5 |
| N=C=CCC(Cl)c1ccco1 | 27.0 |
| C=C=CC(=O)C(Cl)CCC#N | 27.2 |
| Cl[C@H]1CC=C=N[C@@H]2C=CO[C@@H]12 | 47.9 |
| Cl[C@H]1CC=C=N[C@H]2C=CO[C@H]12 | 48.6 |

| isomer | energy |
|---|---|
| CC1CCNSC1 | 0.0 |
| C[C@H]1CSN[C@@H]1C | 1.0 |
| C[C@H]1CSN[C@H]1C | 2.0 |
| C=CCC(C)SN | 15.7 |
| C=CC(C)CSN | 16.5 |
| C[C@H]1C[C@@H]1CSN | 21.4 |

| isomer | energy |
|---|---|
| C/C=N/C=C(/[SiH3])NC | 0.0 |
| C=CN/C=C(/[SiH3])NC | 6.6 |
| C/N=C(\[SiH3])[C@H]1N[C@H]1C | 15.3 |